Computed reactions, easiest found (electronic energies, gas phase; products apart; from a machine-learned potential, ±2 kJ/mol)

# CNC(O)N(C)[SiH3]

| product | barrier (kJ/mol) | reaction energy (kJ/mol) | kind |
|---|---|---|---|
| CN.CN([SiH3])C=O | 145 | -1 | loss of methylamine |
| CNC=O.CN[SiH3] | 179 | -1 |  |
| C/N=C/NC.O[SiH3] | 228 | -15 |  |

---

# C=NCOC[SH+][BH-]1CC(=O)C1=O

| product | barrier (kJ/mol) | reaction energy (kJ/mol) | kind |
|---|---|---|---|
| C=NCOCS[BH-](C#[O+])CC=O | 93 | -178 |  |